Computed reactions and their energies (gas phase, no zero-point energy; products apart; from a machine-learned potential, ±4 kJ/mol)

reaction, reaction energy (kJ/mol)
CC(=O)OC(C)c1ccc(N)cc1 -> C=Cc1ccc(N)cc1.CC(=O)O | +64
CC(=O)OC(C)c1ccc(N)cc1 -> C/C=C1\C=CC(N)=CC1OC(C)=O | +124